Computed reactions and their energies (gas phase, electronic energies; products apart; ±2 kJ/mol)

Start: CCCC(Br)COC

| product | reaction energy (kJ/mol) | kind |
|---|---|---|
| Br.CCC/C=C\OC | 84 | loss of hydrogen bromide |
| Br.CC/C=C/COC | 94 | loss of hydrogen bromide |
| CCCC(CBr)OC | 1 |  |
| Br.CC/C=C\COC | 101 | loss of hydrogen bromide |
| CCC(CBr)COC | 4 |  |
| C=O.CCCC(C)Br | 34 | loss of formaldehyde |